[4+2] cycloaddition, calculated barrier and reaction energy (gas phase, no zero-point energy; relative to separate molecules; machine-learned potential)

(barrier, reaction energy; kJ/mol)
C=CC(=C)C.O=CCO | CC1=CCOC(CO)C1 | 114 ± 2 | -109 ± 2
O=CO.O=Cc1cccs1 | O=C[C@]12C=C[C@H](S1)[C@H](O)O2 | 220 ± 3 | +121 ± 3
C=CC(=C)OC.C=CCc1ccco1 | C=CC[C@]12CC(OC)=CC[C@H]1C=CO2 | 133 ± 3 | -112 ± 2
O=COc1ccccc1.c1c[nH]cn1 | O=COC1=C[C@H]2C=C[C@@H]1[C@@H]1N=CN[C@H]21 | 188 ± 4 | +75 ± 4
C=CO.COC(=O)c1ccco1 | COC(=O)[C@]12C=C[C@H](O1)[C@H](O)C2 | 115 ± 2 | -37 ± 2
O=Cc1ccncc1.c1ccncc1 | O=CC1=C[C@H]2N=C[C@@H]1[C@H]1N=CC=C[C@H]12 | 182 ± 4 | +94 ± 4